Loss of hydrogen: 6 computed examples (electronic energies, gas phase; closed-shell steps only; ±0.5 kcal/mol)

barrier in kcal/mol
CNC(F)(F)C(C)(C)C>>C=NC(F)(F)C(C)(C)C.[H][H]  102.8
C[C@@H]([SiH3])[C@@H](C)CN>>C[C@H]1CN[SiH2][C@@H]1C.[H][H]  49.4
OCC1(F)CN1>>O=CC1(F)CN1.[H][H]  93.0
CC/C=C/CF>>C/C=C\C=C\F.[H][H]  90.3
CPCC(C)(C)[SiH3]>>CC1(C)CPC[SiH2]1.[H][H]  77.6
NC1=CCOCO1>>N=C1C=COCO1.[H][H]  85.5